[R]C=O with nitrone ([3+2] cycloaddition): calculated barriers against R (electronic energies, gas phase; relative to separate molecules; lowest routes found; machine-learned potential, ±0.6 kcal/mol)

R = mercapto: C=[N+](C)[O-].O=CS → CN1COC(S)O1

barrier, reaction energy (kcal/mol)
difluoromethyl: 1.9, -22.8
acetyl: 4.4, -20.3
fluoromethyl: 4.5, -21.1
carbamoyl: 4.7, -18.1
chloromethyl: 4.8, -21.2
H: 5.4, -21.9
hydroxymethyl: 6.0, -19.0
allyl: 6.2, -20.6
methoxymethyl: 6.7, -20.3
isopropyl: 8.5, -20.3
vinyl: 8.9, -15.6
trifluoromethoxy: 9.2, -12.4
cyclobutyl: 9.4, -18.9
mercapto: 12.8, -10.7
acetamido: 14.4, -10.5